Calculated reactions, lowest barriers found (electronic energies, gas phase; products apart; machine-learned potential)

{
 "reactant": "C=NC1(F)C=C(Cl)[SiH2]CS1",
 "reactions_kcal_mol": [
  {
   "product": "C/N=C(F)\\C=C(\\Cl)[SiH2]C=S",
   "barrier": 41.0,
   "reaction_energy": 15.6,
   "error": 0.7
  },
  {
   "product": "C#N.FC1=CC(Cl)[SiH2]CS1",
   "barrier": 49.6,
   "reaction_energy": 6.7,
   "error": 0.7,
   "type": "loss of hydrogen cyanide"
  },
  {
   "product": "C=NC1=CC(Cl)=[SiH]CS1.F",
   "barrier": 51.2,
   "reaction_energy": 28.4,
   "error": 0.7,
   "type": "loss of hydrogen fluoride"
  },
  {
   "product": "C=S.C=[N+]1[SiH2]C(Cl)=C[C-]1F",
   "barrier": 55.1,
   "reaction_energy": 49.8,
   "error": 0.8
  },
  {
   "product": "C/N=C(F)/C=C(/Cl)[SiH2]C=S",
   "barrier": 58.0,
   "reaction_energy": 10.2,
   "error": 2.2
  },
  {
   "product": "C=N/C(F)=C/C(Cl)[SiH2]C=S",
   "barrier": 71.4,
   "reaction_energy": 20.3,
   "error": 0.7
  },
  {
   "product": "C=NC1(F)C#C[SiH2]CS1.Cl",
   "barrier": 84.2,
   "reaction_energy": 47.1,
   "error": 0.7,
   "type": "loss of hydrogen chloride"
  }
 ]
}